Lowest calculated barriers found (electronic energies, gas phase; relative to separate molecules; products apart, ions in contact; closed-shell steps only)

Reactions of OCCCl

| product | barrier (kcal/mol) | reaction energy (kcal/mol) |
|---|---|---|
| CC=O.Cl | 60 ± 1 | 6 ± 1 |
| C=CO.Cl | 65 ± 1 | 16 ± 1 |
| C1CO1.Cl | 67 ± 1 | 33 ± 1 |
| CC(O)Cl | 69 ± 1 | -5 ± 1 |
| C=CCl.O | 74 ± 1 | 14 ± 1 |
| C=O.CCl | 92 ± 2 | 21 ± 1 |
| O=CCCl.[H][H] | 96 ± 1 | 29 ± 1 |

* * *

Reactions of C/N=C(\C)C1OC=NCO1

| product | barrier (kcal/mol) | reaction energy (kcal/mol) |
|---|---|---|
| C/N=C(\C)C=O.C=NC=O | 34 ± 1 | 20 ± 1 |
| C=NCOC(=O)/C(C)=N/C | 79 ± 1 | -1 ± 1 |
| C=N/C(C)=C/O/C=N\CO | 92 ± 1 | 23 ± 1 |

* * *

Reactions of C=C=Cc1ccc(F)cc1.c1ccoc1

| product | barrier (kcal/mol) | reaction energy (kcal/mol) |
|---|---|---|
| C=C1[C@@H]2C=C[C@@H](O2)[C@@H]1c1ccc(F)cc1 | 20 ± 1 | -21 ± 1 |
| C=C/C=C1/C=CC(F)=CC1c1ccoc1 | 59 ± 1 | -7 ± 1 |

* * *

Reactions of C#CCC(O)S(C)(=O)=O

| product | barrier (kcal/mol) | reaction energy (kcal/mol) |
|---|---|---|
| C#CCC=O.CS(=O)O | 31 ± 1 | 21 ± 1 |
| C=C=C.CS(=O)(=O)C=O | 45 ± 1 | 23 ± 1 |
| C#CCC(O)S(=C)(=O)O | 63 ± 1 | 46 ± 1 |
| C#CCC(O)=S(C)(=O)O | 68 ± 1 | 54 ± 1 |
| C=C1CC(O)S(=C)(=O)O1 | 85 ± 1 | 21 ± 1 |
| C=S1(=O)OC=CCC1O | 105 ± 1 | 23 ± 1 |
| CS1(=O)=C(O)CC=CO1 | 108 ± 1 | 37 ± 1 |

* * *

Reactions of COC(O)COC(C)=O

| product | barrier (kcal/mol) | reaction energy (kcal/mol) |
|---|---|---|
| CC(=O)OCC=O.CO | 48 ± 1 | 18 ± 1 |
| COC(CO)OC(C)=O | 60 ± 1 | 4 ± 1 |
| C=C(O)OC.CC(=O)O | 66 ± 1 | 12 ± 1 |
| COC(C)=O.COC=O | 73 ± 1 | 3 ± 1 |
| CO/C=C/OC(C)=O.O | 74 ± 1 | 22 ± 1 |
| C=C(O)OCC(O)OC | 77 ± 1 | 26 ± 1 |
| C=C=O.COC(O)CO | 78 ± 1 | 39 ± 1 |
| C.COC1COC(=O)O1 | 89 ± 1 | 5 ± 1 |

* * *

Reactions of O=C=CNS

| product | barrier (kcal/mol) | reaction energy (kcal/mol) |
|---|---|---|
| O=C/C=[NH+]\[S-] | 25 ± 1 | -7 ± 1 |
| N=CC(=O)S | 39 ± 2 | -31 ± 1 |
| O=C1CNS1 | 48 ± 1 | -19 ± 1 |
| O=C/C=N/S | 59 ± 2 | -13 ± 1 |
| OC1=CNS1 | 72 ± 1 | 5 ± 1 |

* * *

Reactions of CSCCO

| product | barrier (kcal/mol) | reaction energy (kcal/mol) |
|---|---|---|
| C=CSC.O | 70 ± 1 | 11 ± 1 |
| C=CO.CS | 74 ± 2 | 21 ± 1 |
| COCCS | 83 ± 1 | 10 ± 1 |
| C.O/C=C/S | 85 ± 2 | 17 ± 1 |
| C1CO1.CS | 87 ± 1 | 38 ± 1 |
| C=O.CSC | 94 ± 1 | 20 ± 1 |
| CSCC=O.[H][H] | 94 ± 1 | 25 ± 1 |
| C=C.C=S.O | 97 ± 2 | 41 ± 1 |
| C1CSCO1.[H][H] | 105 ± 1 | 27 ± 1 |

* * *

Reactions of C=C=CS(C)=O.C=CN(C)C

| product | barrier (kcal/mol) | reaction energy (kcal/mol) |
|---|---|---|
| C=C1C=S(C)(=O)C(N(C)C)C1 | 20 ± 1 | -15 ± 1 |
| C=CN(C)C/C([CH2-])=C/[S+](C)O | 55 ± 1 | -13 ± 1 |

* * *

Reactions of C=C=Cc1ccc(OC)cc1.[SiH4]

| product | barrier (kcal/mol) | reaction energy (kcal/mol) |
|---|---|---|
| C=C/C=C1/C=CC(OC)=CC1[SiH3] | 34 ± 1 | -16 ± 1 |
| C=C([SiH3])/C=C1/C=CC(OC)=CC1 | 39 ± 1 | -12 ± 1 |
| C=CC([SiH3])c1ccc(OC)cc1 | 43 ± 1 | -37 ± 1 |
| C=C=CC1=CCC(OC)=CC1[SiH3] | 49 ± 1 | 0 ± 1 |

* * *

Reactions of C=C=C.O=[N+]([O-])O

| product | barrier (kcal/mol) | reaction energy (kcal/mol) |
|---|---|---|
| C=C(C)O[N+](=O)[O-] | 27 ± 1 | -29 ± 1 |
| C=C1CON(O)O1 | 30 ± 1 | -21 ± 1 |
| C=C(O)C[N+](=O)[O-] | 54 ± 1 | -59 ± 1 |

* * *

Reactions of CC(O)(Cl)N1OO1.N=NC(O)NN

| product | barrier (kcal/mol) | reaction energy (kcal/mol) |
|---|---|---|
| CC(O)(Cl)N=O.N=NC(O)[NH+](N)[O-] | 16 ± 1 | -36 ± 1 |
| CC(O)(Cl)NO[O-].N#[N+]C(O)NN | 41 ± 2 | -13 ± 2 |

* * *

Reactions of C=C/C=C/OC.C=C=CC=O

| product | barrier (kcal/mol) | reaction energy (kcal/mol) |
|---|---|---|
| C=C1[C@@H](OC)C=CC[C@@H]1C=O | 17 ± 1 | -48 ± 1 |
| C=C[C@@H]1C(=C)C=CO[C@H]1OC | 20 ± 1 | -42 ± 1 |
| C=C=C[C@@H]1CC=C[C@H](OC)O1 | 23 ± 1 | -22 ± 1 |
| C=C=CC(=O)C(/C=C\C)OC | 41 ± 1 | -20 ± 1 |
| C=CC(CC#CC=O)COC | 43 ± 1 | -13 ± 1 |
| C=C=C(C=O)C(/C=C\C)OC | 44 ± 1 | -18 ± 1 |